Calculated reactions, lowest barriers found (gas phase, no zero-point energy; reactants and products apart; closed-shell steps only; from a machine-learned potential)

**CCSC#CC(C)N**

| product | barrier (eV) | reaction energy (eV) |
|---|---|---|
| C=C.CC(N)C=C=S | 1.85 ± 0.02 | 0.62 ± 0.02 |
| C/C=[S+]/[C-]=C/C(C)N | 2.92 ± 0.03 | 1.60 ± 0.02 |
| CC[NH2+]C(C)C#C[S-] | 2.93 ± 0.03 | 0.96 ± 0.02 |
| C#CSCC.CC=N | 3.06 ± 0.02 | 0.93 ± 0.02 |
| CCS/C=C1/NC1C | 3.78 ± 0.03 | 0.31 ± 0.02 |

**FN1CN=CSO1**

| product | barrier (eV) | reaction energy (eV) |
|---|---|---|
| C=NC=S.O=NF | 0.61 ± 0.02 | -0.28 ± 0.02 |
| C1=NC=NOS1.F | 1.63 ± 0.02 | -1.53 ± 0.02 |
| O=S=C/N=C\NF | 1.81 ± 0.02 | -0.88 ± 0.02 |
| FCN1N=CSO1 | 2.77 ± 0.02 | -1.06 ± 0.02 |

**N#Cc1ccc([C@@H]2CC[C@@H](S)C2)cc1**

| product | barrier (eV) | reaction energy (eV) |
|---|---|---|
| N#Cc1ccc(C2CC=CC2)cc1.S | 2.94 ± 0.04 | 0.83 ± 0.04 |

**CC(C=O)(NCl)OO**

| product | barrier (eV) | reaction energy (eV) |
|---|---|---|
| C/C(=N\Cl)C(O)OO | 1.65 ± 0.02 | -0.23 ± 0.02 |
| CC(=O)NCl.O=CO | 1.89 ± 0.09 | -3.27 ± 0.02 |
| C[C@@]1(NCl)OO[C@@H]1O | 2.06 ± 0.03 | 0.26 ± 0.02 |
| C/C(C=O)=N/Cl.[O-][OH2+] | 2.09 ± 0.02 | 2.65 ± 0.02 |
| C/C(C=O)=N\Cl.OO | 2.21 ± 0.02 | 0.47 ± 0.02 |
| C.O=C/C(=N\Cl)OO | 4.46 ± 0.02 | 0.83 ± 0.02 |

**CNC(=O)CF.OC1=CB1**

| product | barrier (eV) | reaction energy (eV) |
|---|---|---|
| CNC1(CF)C=C(O)BO1 | 0.65 ± 0.03 | -2.23 ± 0.03 |
| CNB/C=C(/O)C(=O)CF | 0.97 ± 0.03 | -2.05 ± 0.03 |
| CNC(O)(/C=[BH-]\C#[O+])CF | 1.59 ± 0.03 | -0.56 ± 0.03 |
| C=C(O)BO/C(CF)=N\C | 1.77 ± 0.03 | -1.65 ± 0.03 |
| C[NH+]1[BH-]2C(O)C2O/C1=C/F | 2.95 ± 0.03 | 0.53 ± 0.03 |

**C=C(C)C/C(C)=N/C**

| product | barrier (eV) | reaction energy (eV) |
|---|---|---|
| C=C(C)NC.C=C=C | 2.78 ± 0.03 | 1.72 ± 0.02 |
| C#CC.C=C(C)NC | 2.95 ± 0.02 | 1.66 ± 0.02 |
| C=C1CC(C)CN1C | 3.11 ± 0.09 | -0.43 ± 0.02 |

**COC(C)(N=N)C1=CC1**

| product | barrier (eV) | reaction energy (eV) |
|---|---|---|
| C[OH+]/C(C)=C1\[CH-]C1.N#N | 1.37 ± 0.03 | 0.83 ± 0.03 |
| C=O.CC(N=N)=C1CC1 | 1.84 ± 0.03 | -0.30 ± 0.03 |
| C/C(=N\N)C1=CC1.C=O | 1.98 ± 0.03 | 0.06 ± 0.03 |
| COC1=NN[C@@H]2C[C@]12C | 3.04 ± 0.03 | -2.27 ± 0.03 |

**C=C(C)C1=C(C)N=CC1**

| product | barrier (eV) | reaction energy (eV) |
|---|---|---|
| C=C(C)C1=CCN=C1C | 1.20 ± 0.03 | -0.11 ± 0.03 |
| C=C(C)C1C=CN=C1C | 1.39 ± 0.03 | 0.10 ± 0.03 |
| C=C1N=CCC1=C(C)C | 1.72 ± 0.03 | 0.10 ± 0.03 |
| CC1=C2CC=NC2(C)C1 | 2.24 ± 0.03 | 1.06 ± 0.03 |
| CC1=NC=CC1=C(C)C | 2.93 ± 0.03 | -0.15 ± 0.03 |

**C=C(NCC)C(C)CO**

| product | barrier (eV) | reaction energy (eV) |
|---|---|---|
| C=C([NH2+]CC)[C-](C)CO | 3.27 ± 0.03 | 2.38 ± 0.03 |
| CCN[C@@H]1COC[C@@H]1C | 3.83 ± 0.03 | 0.02 ± 0.03 |
| C=C(CC)NCC.C=O | 4.19 ± 0.03 | 0.90 ± 0.03 |

**F[C@@H]1CC[C@H](CCl)C1**

| product | barrier (eV) | reaction energy (eV) |
|---|---|---|
| ClCC1C=CCC1.F | 2.52 ± 0.02 | 0.61 ± 0.02 |
| C=C1CCC(F)C1.Cl | 2.60 ± 0.02 | 0.77 ± 0.02 |
| ClCC1CC=CC1.F | 2.75 ± 0.02 | 0.61 ± 0.03 |
| F[C@@H]1CCC[C@H](Cl)C1 | 3.06 ± 0.02 | -0.18 ± 0.02 |
| ClC[C@@H]1C[C@H]2C[C@@H]12.F | 3.92 ± 0.02 | 1.85 ± 0.02 |

**CC(=O)NC1CCCC1**

| product | barrier (eV) | reaction energy (eV) |
|---|---|---|
| C/C(O)=N\C1CCCC1 | 1.97 ± 0.03 | 0.55 ± 0.03 |
| C1=CCCC1.CC(=N)O | 2.58 ± 0.03 | 1.26 ± 0.03 |
| C=C(O)NC1CCCC1 | 2.87 ± 0.03 | 1.11 ± 0.03 |
| CC(=N)OC1CCCC1 | 3.02 ± 0.03 | 0.62 ± 0.03 |
| C=C([O-])[NH2+]C1CCCC1 | 3.22 ± 0.03 | 1.84 ± 0.03 |
| C.O=C=NC1CCCC1 | 3.70 ± 0.03 | 0.61 ± 0.03 |
| CCCC/C=N/C(C)=O | 3.98 ± 0.03 | 0.84 ± 0.03 |
| CCCC/C=N\C(C)=O | 3.99 ± 0.03 | 0.88 ± 0.03 |
| CC(=O)CCCCC=N | 4.17 ± 0.03 | 1.05 ± 0.03 |
| C[C@@]1(O)N[C@H]2CC[C@@H]1C2 | 4.21 ± 0.03 | 0.52 ± 0.03 |

**C#CCO/C(Br)=C/C(C)=O**

| product | barrier (eV) | reaction energy (eV) |
|---|---|---|
| C=C=CC(C(C)=O)C(=O)Br | 1.00 ± 0.03 | -1.36 ± 0.03 |